Calculated relative energies of isomers, kcal/mol (gas phase, no zero-point energy; best shapes found; from a machine-learned potential)

isomer,energy
CNC(=O)SC,0.0
CNC(=O)CS,2.5 ± 0.4
CNC1(O)CS1,28.1 ± 0.4
C/[NH+]=C(\O)C[S-],31.2 ± 0.4

isomer,energy
CCC1C=CC(=O)N1,0.0
CCc1ccc(O)[nH]1,8.9 ± 0.6
CCC1C=CC(O)=N1,10.6 ± 0.6
CCC1=NC(O)C=C1,21.9 ± 0.6
CC/C(N)=C/C=C=O,30.4 ± 0.6
CCC1=CC=C([O-])[NH2+]1,36.5 ± 0.6
OC1C=CC2(CC2)N1,39.7 ± 0.6
CCc1cc[c-]([OH2+])n1,72.5 ± 0.6

isomer,energy
COC(=O)C(C)C(=O)[O-],0.0
COC(=O)/C=C(/[O-])OC,21.8 ± 0.4
COC([O-])(C=C=O)OC,63.6 ± 0.4

isomer,energy
C=C(OC)C1(Cl)CCC1,0.0
COC(C)(Cl)C1=CCC1,2.3 ± 0.6
COC1(Cl)CC12CCC2,12.2 ± 0.6
CCCC1=CC1(Cl)OC,23.1 ± 0.6
COC1=C(CCCCl)C1,30.9 ± 0.6

isomer,energy
CSCCOC(=O)C(C)C,0.0
COC1(C(C)C)OCCS1,16.2 ± 0.7
C=COC(S)(OC)C(C)C,36.0 ± 0.7

isomer,energy
N=C(NC(=O)O)C(=O)O,0.0
O=C(O)C1=NOC(O)N1,52.8 ± 0.6
O=CN/C(=N\O)C(=O)O,53.8 ± 0.6
N=C(NOC=O)C(=O)O,59.1 ± 0.7
O=C(O)C(=N/O)/N=C/O,60.6 ± 0.6

isomer,energy
FC#CC1=C[SiH2]CO1,0.0
C/[SiH]=C\C(=O)C#CF,6.9 ± 0.6
FC#C[C-]1C=[SiH]C[OH+]1,70.9 ± 0.6

isomer,energy
CC1=CCC(C)(C)S1,0.0
CC1=CCC(C)CS1,0.8 ± 0.6
CC(=S)CC=C(C)C,17.9 ± 0.6
C=C(C)CCC(C)=S,19.2 ± 0.6
CC(=S)/C=C\C(C)C,19.6 ± 0.6
C=C(C)C/C=C(/C)S,20.7 ± 0.6
CC(=S)C1CC1(C)C,21.9 ± 0.6

isomer,energy
COC(=O)c1ccc(CC(C)=O)[nH]1,0.0
C=C(O)Cc1ccc(C(=O)OC)[nH]1,11.0 ± 0.9
COC(=O)C1=N[C@@]2(C=C1)C[C@@]2(C)O,37.3 ± 0.9

isomer,energy
C=Cc1ccc(C(N)=O)[nH]1,0.0
C/C=C1/C=CC(C(N)=O)=N1,10.1 ± 0.7
C=Cc1ccc(C(=N)O)[nH]1,14.5 ± 0.7